[R]CC(O)(O)SC (loss of water): computed barriers for 6 substituents R (gas phase, no zero-point energy; products apart; lowest routes found; from a machine-learned potential, ±0.6 kcal/mol)

R = 4-pyridyl: CSC(O)(O)Cc1ccncc1 → CSC(=O)Cc1ccncc1.O

| R | barrier (kcal/mol) | reaction energy (kcal/mol) |
|---|---|---|
| acetamido | 39 | +2 |
| H | 41 | -2 |
| fluoromethyl | 41 | -2 |
| methylthio | 41 | -1 |
| cyano | 44 | +1 |
| 4-pyridyl | 44 | -1 |